Computed barriers and reaction energies (gas phase, electronic energies; reactants and products apart; closed-shell steps only)

N=C1[C@@H](Cl)CC[CH2:1][C@H:2]1[Br:3]>>N=C1C(Cl)CC[CH:1]=[CH:2]1.[BrH:3]
broken C1–H4, C2–Br3; formed Br3–H4
Ea = 238 ± 3 kJ/mol; energy change 62 ± 3 kJ/mol

N=C1[C@H](Br)CC[CH2:3][C@@H:1]1[Cl:2]>>N=C1C(Br)CC[CH:3]=[CH:1]1.[ClH:2]
broken C1–Cl2, C3–H4; formed Cl2–H4
Ea = 253 ± 3 kJ/mol; energy change 52 ± 3 kJ/mol

Cl[C@H:2]1CCC[C@@H](Br)C1=[NH:1]>>Cl[C:2]1=C([NH2:1])C(Br)CCC1
broken C2–H3; formed N1–H3
Ea = 296 ± 3 kJ/mol; energy change -22 ± 3 kJ/mol

Cl[C@@H:2]1C(=[NH:1])[C@H](Br)C[CH2:4][CH2:3]1>>Cl/[CH:2]=C(/C(Br)C[CH:4]=[CH2:3])[NH2:1]
broken C2–C3, C4–H5; formed N1–H5
Ea = 304 ± 3 kJ/mol; energy change 81 ± 3 kJ/mol

Cl[C@H]1C[CH2:2][CH2:3][C@@H:4](Br)C1=[NH:1]>>ClC(C[CH:2]=[CH2:3])/C([NH2:1])=[CH:4]/Br
broken C2–H5, C3–C4; formed N1–H5
Ea = 304 ± 3 kJ/mol; energy change 84 ± 3 kJ/mol

Cl[C@H]1CCC[C@@H:3](Br)[C:2]1=[NH:1]>>ClC(CCC[CH2:3]Br)[C:2]#[N:1]
broken N1–H4, C2–C3; formed C3–H4
Ea = 426 ± 3 kJ/mol; energy change 29 ± 3 kJ/mol

C/N=N/[CH:2](C=[CH2:1])[O:3][NH2:4]>>C/N=N/[CH:2]=C/[CH3:1].[O:3]=[NH:4]
broken C2–O3, N4–H5; formed C1–H5
Ea = 199 ± 2 kJ/mol; energy change 93 ± 9 kJ/mol

NOC([CH:2]=[CH2:1])/[N:3]=N/[CH3:4]>>NO[C@@H]1[C@@H:2]([CH3:1])[N:3]1N=[CH2:4]
broken C4–H5; formed C1–H5, C2–N3
Ea = 206 ± 2 kJ/mol; energy change 41 ± 2 kJ/mol

C/[N:4]=N/[CH:3](ON)[CH:2]=[CH2:1]>>C[N:4]1N=[C:3](ON)[CH2:2][CH2:1]1
broken C3–H5; formed C1–N4, C2–H5
Ea = 265 ± 2 kJ/mol; energy change -100 ± 2 kJ/mol

C/[N:4]=N/[CH:3](ON)[CH:2]=[CH2:1]>>C[NH:4]/N=[CH:3]/ON.[CH:1]#[CH:2]
broken C1–H5, C2–C3; formed N4–H5
Ea = 270 ± 2 kJ/mol; energy change 155 ± 2 kJ/mol

C=CC(ON)/[N:1]=N/[CH3:2]>>C=CC(ON)[NH:1]N=[CH2:2]
broken C2–H3; formed N1–H3
Ea = 282 ± 2 kJ/mol; energy change -3 ± 2 kJ/mol

C[BH-:2](C)[NH2+:1]C=O>>C[B:2](C)[NH:1]C=O.[H:3][H:4]
broken N1–H3, B2–H4; formed H3–H4
Ea = 109 ± 2 kJ/mol; energy change -58 ± 2 kJ/mol

C[BH-:2]([NH2+:1]C=O)[CH3:3]>>C[BH:2][NH:1]C=O.[CH4:3]
broken N1–H4, B2–C3; formed H4–C3
Ea = 137 ± 2 kJ/mol; energy change -81 ± 2 kJ/mol

C[BH-:3]([NH2+:2][CH:1]=O)[CH3:4]>>C[BH:3][NH2:2].O=[CH:1][CH3:4]
broken C1–N2, B3–C4; formed C1–C4
Ea = 168 ± 2 kJ/mol; energy change -55 ± 2 kJ/mol

N#CS[C:1]1=[CH:2]C1.OCC[SiH3:3]>>N#CS[C:1]1([SiH2:3]CCO)C[CH2:2]1
broken Si3–H4; formed C1–Si3, C2–H4
Ea = 136 ± 3 kJ/mol; energy change -254 ± 3 kJ/mol

OCC[C:4]#C[CH2:3][CH:2]=[NH:1]>>OCC[CH:4]=C=[CH2:3].[N:1]#[CH:2]
broken N1–H5, C2–C3; formed C4–H5
Ea = 198 ± 2 kJ/mol; energy change 56 ± 2 kJ/mol

N=CC[C:1]#C[CH2:2][CH2:3][OH:4]>>N=CC[CH:1]=C=[CH2:2].[CH2:3]=[O:4]
broken C2–C3, O4–H5; formed C1–H5
Ea = 220 ± 2 kJ/mol; energy change 103 ± 2 kJ/mol

N=CCC#C[CH2:1][CH2:2][OH:3]>>N=CCC#C[CH:1]=[CH2:2].[OH2:3]
broken C1–H4, C2–O3; formed O3–H4
Ea = 298 ± 2 kJ/mol; energy change 59 ± 2 kJ/mol

N=CCC#C[CH2:1][CH2:2][OH:3]>>N=CCC#C[CH3:1].[CH2:2]=[O:3]
broken C1–C2, O3–H4; formed C1–H4
Ea = 401 ± 2 kJ/mol; energy change 86 ± 2 kJ/mol

OCC[C:3]#[C:2]CC=[NH:1]>>OCC/[CH:3]=[C:2]1\CC=[N:1]1
broken N1–H4; formed N1–C2, C3–H4
Ea = 401 ± 3 kJ/mol; energy change 8 ± 2 kJ/mol

CO[C:1](C)=C=[CH:2][CH2:3]N=[S:4]>>CO[C:1](C)(C#[CH:2])[S:4]N=[CH2:3]
broken C2–C3; formed C1–S4
Ea = 69 ± 9 kJ/mol; energy change -39 ± 9 kJ/mol

C[C:3](=C=[CH:4]CN=S)[O:2][CH3:1]>>C[C:3]#C[CH2:4]CN=S.[CH2:1]=[O:2]
broken C1–H5, O2–C3; formed C4–H5
Ea = 219 ± 9 kJ/mol; energy change 49 ± 9 kJ/mol

COC(C)=C=C[CH2:1]N=[S:2]>>COC(C)=C=C/[CH:1]=N\[SH:2]
broken C1–H3; formed S2–H3
Ea = 219 ± 9 kJ/mol; energy change -88 ± 9 kJ/mol